Isomers, calculated energies in kcal/mol (gas phase, no zero-point energy; best shapes found; from a machine-learned potential, ±0.7 kcal/mol)

| isomer | energy |
|---|---|
| Cc1ccc(C(O)C#N)o1 | 0.0 |
| CC1=CCC(=O)C(C#N)O1 | 3.2 |
| C/C=C1\CC(=O)C(C#N)O1 | 8.3 |
| CC#CCC(=O)C(O)C#N | 27.2 |
| CC1=CCC(=O)C(O)=C=N1 | 29.7 |
| CC#CC/C(O)=C(\O)C#N | 33.0 |
| CC#C/C=C(/O)C(O)C#N | 34.8 |